Hydrogen transfer between molecules, calculated (gas phase, electronic energies; relative to the pair in contact; products in contact)

(reaction energy; kJ/mol)
- C=C=CC(N)=O.[C-]#N → C#C/C=C(\N)[O-].C#N: 54 ± 2
- C=C=Cc1ccc(Cl)cc1.C[O-] → C=C=Cc1[c-]cc(Cl)cc1.CO: 32 ± 4
- C=C=CN(C)C.[OH-] → C=C=CN([CH2-])C.O: 63 ± 2
- C=C=CCF.C=C[O-] → C=CO.[CH-]=C=CCF: 30 ± 2
- C=C=CC1CO1.C=C[O-] → CC=O.[CH2-]C#CC1CO1: 43 ± 2
- C=C=Cc1ccc(Cl)cc1.[F-] → F.[CH-]=C=Cc1ccc(Cl)cc1: -1 ± 3
- C=C=CC(=O)OC.C=C[O-] → C#C/C=C(/[O-])OC.C=CO: -13 ± 2
- C=C=CCF.C=C[O-] → C=CO.[CH2-]C#CCF: 36 ± 2
- C=C=CCl.CC#[O+] → C=C=O.[CH2+]/C=C/Cl: 22 ± 2
- C=C=CC#N.[C-]#N → C#N.C=C=[C-]C#N: 2 ± 2
- C=C=CCc1ccccc1.[BH4-] → B.[CH2-]/C=C/Cc1ccccc1: 69 ± 3
- C=C=CCl.[CH2-]C#N → CC#N.[CH-]=C=CCl: -31 ± 2
- C=C=CCC.[O-]O → OO.[CH-]=C=CCC: -16 ± 1
- C=C=COC.[CH2-]C#N → C=C=CO[CH2-].CC#N: 97 ± 2
- C=C=CC(C)C.[CH2-]C#N → C=C=CC([CH2-])C.CC#N: 120 ± 3